Calculated barriers (gas phase, no zero-point energy; from a machine-learned potential, ±0.6 kcal/mol)

Start: C/C=N/C(C)(Cl)CO

| product | barrier (kcal/mol) | kind |
|---|---|---|
| C/C=N/C(C)=C\O.Cl | 34 | loss of hydrogen chloride |
| C=O.CC/N=C(/C)Cl | 54 | loss of formaldehyde |
| C=CNC(C)(Cl)CO | 71 | [1,3] hydrogen shift |